Computed reactions, easiest found (electronic energies, gas phase; relative to separate molecules; machine-learned potential)

reaction, barrier, reaction energy (kJ/mol)
N[C@]1(O)C(=S)[C@@H]1O>>[NH2+]=C(O)/C([S-])=C/O,7 ± 2,-156 ± 2
N[C@]1(O)C(=S)[C@@H]1O>>NC(=O)/C(S)=C\O,23 ± 2,-263 ± 2
N[C@]1(O)C(=S)[C@@H]1O>>NC(=O)C(O)C=S,78 ± 9,-218 ± 2
BC/C=C/F.O=c1ccsn1O>>B/C=C/[C@H](F)[C@H]1CC(=O)N(O)S1,138 ± 4,-82 ± 4